Isomers, calculated energies in kcal/mol (gas phase, no zero-point energy; best shapes found)

CC[C@H]1C[C@H](O)[C@@H](N)O1 < NCO[C@H]1CC[C@@H](O)C1 < CCC(CC=O)OCN < CCC(/C=C/O)OCN
0.0, 4.3 ± 0.6, 12.5 ± 0.6, 20.7 ± 0.6

C=C(C)C1=CCC1=S < C=CC(=C=S)C(=C)C < CC(C)=C1C=CC1=S < C=C(C)C(=C)C=C=S < C=C(C)[C@]12C[C@@H]1C2=S
0.0, 1.3 ± 0.6, 1.7 ± 0.6, 1.8 ± 0.6, 18.8 ± 0.6

CCC(=N)/C=C(/C)C#N < CC/N=C/C(C)=C/C#N < CCC(C)(C#N)C=C=N < CCNC1=C(C)C1C#N < CCN=C=C(C)C=C=N < CCN=C=C(C)C1C=N1
0.0, 5.1 ± 0.6, 12.4 ± 0.6, 36.5 ± 0.6, 40.4 ± 0.6, 58.8 ± 0.6

CCC(O)Cc1ccco1 < C#CCC(=O)CC(O)CC < C#C/C=C(\O)CC(O)CC
0.0, 28.4 ± 0.4, 32.5 ± 0.4

C/C(=C/C(N)=S)NN < CC(/C=C(/N)S)=N\N < CC(=C=C(N)S)NN < CC(=C=C(N)[S-])[NH2+]N
0.0, 12.8 ± 0.6, 39.1 ± 0.6, 57.5 ± 0.6

CSC(O)CC(=O)CCF < CSC(O)/C=C(\O)CCF ≈ CSC(O)C/C(O)=C/CF
0.0, 8.9 ± 0.7, 8.9 ± 0.7

CC[SiH](N)C[SiH2]C < CC[SiH2]C[SiH](C)N < C[SiH2]CC[SiH](C)N
0.0, 0.9 ± 0.5, 3.7 ± 0.5

C[C@H]1CC[C@H](C)OC1 < CC[C@H]1CC[C@H](C)O1 < C/C=C/CC(O)CC < CC/C=C/CC(C)O < C/C=C/CCC(C)O < CC/C=C\CC(C)O < C=CCCC(O)CC
0.0, 2.4 ± 0.3, 12.0 ± 0.3, 12.2 ± 0.3, 12.7 ± 0.3, 14.6 ± 0.3, 16.1 ± 0.3

CC(O)(O)C(C=N)C=S < CC(=O)ONCCC=S < C[C@]1(O)ONC[C@@H]1C=S < CC(=O)C(C=S)CNO < C[C@]12ONC[C@@H]1[C@@H](S)O2
0.0, 23.3 ± 0.7, 28.6 ± 0.6, 35.1 ± 0.6, 79.6 ± 0.6

N=C(C#CF)C(=O)O < N=C1C(=O)/C1=C(/O)F < O=C/C(C#CF)=N/O < O=C=C(C#CF)NO
0.0, 15.0 ± 0.6, 44.2 ± 0.6, 64.5 ± 0.6